Computed reactions and their energies (gas phase, electronic energies; reactants and products apart; closed-shell steps only; from a machine-learned potential, ±0.6 kcal/mol)

product, reaction energy (kcal/mol)

NN[C]C1=CC1.O=NC(=O)Cl
NNC#CC/C=[N+](/[O-])C(=O)Cl	-62

CC(F)(CN)/C(=C/S)CN
C=C(C=S)C(C)(F)CN.N	14  (loss of ammonia)
CC(=C\N)/C(=C/S)CN.F	10  (loss of hydrogen fluoride)
C=C(CN)/C(=C/S)CN.F	17  (loss of hydrogen fluoride)

BC(=C=O)OC.CC(=O)CBO
COC([BH2-]/[O+]=C(\C)CBO)=C=O	-10  (addition)
B[C@@](C=O)(OC)[C@]1(C)CB(O)O1	-31
C/[O+]=C(\[BH2-]O/C(C)=C/BO)C=O	5  (addition)

C=C1C[SiH]2C(C)=C2O1
C=C1C[SiH]1C(C)=C=O	-37
C=C(C)OC1=[Si]=C1C	-31

C[C@@]1(O)CC[C@@]1(Cl)CF
CC1(O)CC=C1CF.Cl	25  (loss of hydrogen chloride)
C=C1CCC1(Cl)CF.O	19  (loss of water)
CC1=CCC1(Cl)CF.O	18  (loss of water)
CC(=O)CCC(Cl)CF	-15
C=C(C)O.C=C(Cl)CF	22  (retro-[2+2] cycloaddition)
C[C@@]1(O)CC[C@](F)(Cl)C1	-21
CCC(Cl)(CF)C(C)=O	-12

CN(C)/C=C/N.O=C(F)NO
C[N+](C)=C[C@@H](N)[C@@]([O-])(F)NO	8  (addition)
CN(C)C(CN)N(O)C(=O)F	-21  (addition)
CN(C)/C=C/NC(O)(F)NO	-6  (addition)
CN(C)[C@@H](C=N)[C@](O)(F)NO	-4  (addition)
C/N=C/[C@@H](N)[C@](F)(NO)OC	-3

CNC(=O)F
CN=C=O.F	17  (loss of hydrogen fluoride)
C/N=C(/O)F	20  ([1,3] hydrogen shift)
[CH2-]/[NH+]=C(\O)F	71  ([1,4] hydrogen shift)
F.O=C1CN1	54  (loss of hydrogen fluoride)
COC(=N)F	23  ([1,3] shift of a group)

CCC1=COC1Br
CC/C(C=O)=C\Br	-27  (ring opening)
C#CCC.O=CBr	9  (retro-[2+2] cycloaddition)
CCC1C=[O+][C-]1Br	43  ([1,2] hydrogen shift)